Lowest calculated barriers found (gas phase, electronic energies; relative to separate molecules; machine-learned potential, ±0.6 kcal/mol)

Reactions of C=C/C=C\Cl.C=[O+][O-]
  Cl/C=C\C1COOC1   barrier -0.8 kcal/mol, reaction energy -60.9 kcal/mol  ([3+2] cycloaddition)
  Cl/C=C\C1CCOO1   barrier 0.2 kcal/mol, reaction energy -62.2 kcal/mol  ([3+2] cycloaddition)
  C=C[C@H]1COO[C@H]1Cl   barrier 0.6 kcal/mol, reaction energy -62.4 kcal/mol  ([3+2] cycloaddition)
  C=C[C@H]1OOC[C@H]1Cl   barrier 0.8 kcal/mol, reaction energy -60.4 kcal/mol  ([3+2] cycloaddition)